Calculated barriers (electronic energies, gas phase; machine-learned potential, ±0.03 eV)

C=CSC(=C=N)OCC
1. C/C=[S+]\[C-](C#N)OCC; barrier 1.15 eV
2. C=CSC1(OCC)C=N1; barrier 2.83 eV
3. C=C.C=CSC(O)=C=N; barrier 2.88 eV